Isomers, calculated energies in kJ/mol (gas phase, electronic energies; best shapes found; ±3 kJ/mol)

isomer,energy
NCC1COCC1=O,0
NCC1=C(O)COC1,30
COCC(=C=O)CN,106

---

isomer,energy
C=CCC(=C(Cl)Cl)P(O)F,0
OP1C(Cl)=C(Cl)CC1CF,27
O=PC(CCCF)=C(Cl)Cl,99
OP1C(=C(Cl)Cl)CC1CF,111
O=PC(CF)CC=C(Cl)Cl,124
C=C(C(Cl)Cl)P(O)/C=C/F,132
O/P=C(/C/C=C/F)C(Cl)Cl,134

---

isomer,energy
CCC(C)/C(C)=N/C(N)=S,0
CCC(C)/C(C)=N/C(=N)S,56
C=C(/N=C(/N)S)C(C)CC,57
C[C@@H]1[C@@H](C)C1(C)/N=C(/N)S,89
C=C(/N=C(\[NH3+])[S-])C(C)CC,149

---

isomer,energy
CCC(C)N([SiH3])C(C)=N,0
C=C(N)N([SiH3])C(C)CC,36
C=C([NH-])[NH+]([SiH3])C(C)CC,205
[CH-]=C([NH3+])N([SiH3])C(C)CC,351